Calculated reaction energies (electronic energies, gas phase; products apart; machine-learned potential)

C=C=C(C)C(C)=C=O
* C=C1C(=O)C(C)=C1C, ΔE = -74 ± 1 kJ/mol
* C#CC1(C)C(C)=C1O, ΔE = +171 ± 1 kJ/mol

* * *

CO[C@@H](O)[Si@@H](C)[C@H](C)S
* CO.C[C@H](S)[Si@H](C)C=O, ΔE = +71 ± 3 kJ/mol
* CC=S.COC(O)[SiH2]C, ΔE = +128 ± 3 kJ/mol

* * *

CC1=COCCC(=N)N1C
* CC1=[N+](C)C([NH-])=CCOC1, ΔE = +167 ± 3 kJ/mol
* C=CC(=N)N(C)C(C)C=O, ΔE = +18 ± 3 kJ/mol
* CN/C(C)=C\OCCC#N, ΔE = +19 ± 3 kJ/mol
* C=C1[C@@H]2OCC[C@]2(N)N1C, ΔE = +42 ± 3 kJ/mol
* CCO/C=C(/C)N(C)C#N, ΔE = +53 ± 3 kJ/mol

* * *

CC(=S)O/C(CCN)=N/O
* C=C=S.NCCC(=O)NO, ΔE = +57 ± 3 kJ/mol
* CC(=O)S.NCC=C=NO, ΔE = +107 ± 3 kJ/mol
* C=C(S)O/C(CCN)=N/O, ΔE = +46 ± 3 kJ/mol
* CC(=S)OC(CCN)N=O, ΔE = +48 ± 3 kJ/mol